Isomers, calculated energies in kJ/mol (gas phase, electronic energies; best shapes found; machine-learned potential, ±3 kJ/mol)

C[C@H]1C(=O)O[C@H](C)N[Si]1(N)N  0
C/C=N/[Si](N)(N)C(C)C(=O)O  15
CC1=C(O)OC(C)N[Si]1(N)N  50
CC(=C=O)[Si](N)(N)NC(C)O  78

---

C=C1OC12C=NC(N)=C2  0
C#COc1c[nH]c(N)c1  21
C#COC1=CC(N)=NC1  24
C#COC1=CNC(=N)C1  56

---

C[C@H]([C@H](C)N)[C@H](Cl)OC=O  0
C[C@H](N)[C@H]1C[C@H](O)O[C@H]1Cl  4
C[C@H](N)[C@@H](CC=O)[C@@H](O)Cl  38

---

FC1=C=C(F)NCC=C1  0
FC1=C2[C@H](F)[C@H]2CC=N1  27
C=CC(F)=C=C(F)N=C  46
FC1=NCCC2C(F)=C12  67
FC1=C2C(F)=C2CCN1  157

---

CC(=N)C1(N)CCNN1  0
C=NNC(C)(N)C(=C)N  40
C/C(N)=C(\N)CCN=N  51

---

O=C1CCC(O)(Cl)S1  0
O=C(S)CCC(=O)Cl  4
O=C(O)CCC(=S)Cl  11
O=C(Cl)CCC(O)=S  12

---

CB(N)CC(C)=N  0
CB(N)/C=C(/C)N  2
CB(C)NC(C)=N  9

---

CCC1NCCC1=S  0
CCC1NCC=C1S  14
C/C=C/C(=S)CCN  38
CC/C=C(/S)CC=N  43
C=NC(CC)C(C)=S  54
CC[C@H]1N2CC[C@@]12S  141

---

CC(C)C(=S)C(C)(C)C  0
C/C=C(/SC)C(C)(C)C  39
CCC1(SC)CC1(C)C  51
[CH2-]/[S+]=C(\CC)C(C)(C)C  159

---

CNC(=O)NCC=N  0
CNC(=O)NC1CN1  77
CNC(=N)OC1CN1  156
C=CNOC(=N)NC  241
C=C[N-]O/C(N)=[NH+]/C  317